Loss of propene: 6 computed examples (gas phase, no zero-point energy; products apart; closed-shell steps only; ±0.02 eV)

(barrier, reaction energy; eV)
C=CN(C)CCC → C/C=N/C.C=CC: 2.46, +0.64
CB(N)CC(C)S → C=CC.CB(N)S: 2.00, +0.28
C=CCN(C)/C=C/C#N → C=CC.CN=C=CC#N: 2.83, +1.46
C=CN(C)CCC → C/C=N\C.C=CC: 2.69, +0.79
C=C(C)N1CCC=C1N → C=CC.NC1=NCC=C1: 2.80, +0.24
C=C(C)C(N)C=S → C=CC.N=CC=S: 4.48, +0.88